Addition, calculated reaction energy (gas phase, no zero-point energy; relative to separate molecules; closed-shell steps only; machine-learned potential)

(reaction energy; kJ/mol)
- C1CC2=C1N2.CC1=CCB1O → CC1=[B-](O)C[C@H]1[C@@]12CCC1=[NH+]2: -110 ± 9
- CC(CO)NS.O=CC1=CNC1 → CC(CO)[NH+]([S-])C(O)C1=CNC1: -4 ± 4
- C=CC(=O)CO.CC(Cl)C1NN1 → C[C@H](Cl)[C@H]1NN1C/C=C(\O)CO: -54 ± 4
- C1=NOCCC1.N#CCCS → N#CCCSC1CCCON1: -59 ± 3
- C=CCCON.CC(=O)C(F)=S → CC(O)(C/C=C\CON)C(F)=S: -83 ± 4
- C=C1CC1Br.S=C1C=CC1 → C[C@]1([C@H]2C=CC2=S)C[C@H]1Br: -161 ± 3
- C#CC(C)Cl.N/N=C\C(N)=O → CC(Cl)/C=C/OC(=N)/C=N\N: -88 ± 3
- C/N=C(\C)CS.CNCP → CNCPC(C)(CS)NC: -67 ± 3
- C=C(S)[SiH2]C.C=CO/C=N/O → C=CO[C@H](C[C@@H](S)[SiH2]C)N=O: -29 ± 3
- C=C1COC1=O.NCCSCN → NCSCCNCC1COC1=O: -91 ± 4
- C=C(Cl)C(=S)S.CCSC1CS1 → CCS[C@H]1S[C@@H]1CC(Cl)=C(S)S: -88 ± 4
- C#CN=C=S.CB(O)OC#N → C#C/N=C(/S)OB(C)OC#N: 1 ± 3
- C#C/C(C)=N\O.C=C(O)CC=N → C#CC(C)N(O)CC(=O)CC=N: -48 ± 4
- C#CC1CCC1.N/C(Br)=C/O → N/C(Br)=C/O/C=C/C1CCC1: -108 ± 3
- C=CCN=C.CCCP(C)Cl → C=NC[C@H](C)[C@@H](C)CP(C)Cl: -104 ± 3